Calculated reaction energies (electronic energies, gas phase; reactants and products apart; closed-shell steps only; from a machine-learned potential, ±3 kJ/mol)

{"reactant": "CSc1ccco1.[SiH4]", "reactions_kj_mol": [{"product": "CSC1([SiH3])C=CCO1", "reaction_energy": -33, "type": "addition"}, {"product": "CS[C@H]1C=C[C@H]([SiH3])O1", "reaction_energy": -33, "type": "addition"}]}

* * *

{"reactant": "CC(=O)OC=O.CP(C)C", "reactions_kj_mol": [{"product": "CC(=O)O.CP(C)CC=O", "reaction_energy": -14}, {"product": "CC(=O)OP(C)C.CC=O", "reaction_energy": -42}]}